Lowest calculated barriers found (electronic energies, gas phase; products in contact; ±0.6 kcal/mol)

reaction, barrier, reaction energy (kcal/mol)
C=C(C)C(Cl)C[O-] >> C=C([CH2-])C(Cl)CO  12.5  +9.1
C=C(C)C(Cl)C[O-] >> [CH-]=C(C)C(Cl)CO  18.9  +16.9
C=C(C)C(Cl)C[O-] >> CC1=CCOC1.[Cl-]  25.3  -35.2
C=C(C)C(Cl)C[O-] >> [CH2-]/C(C)=C(\Cl)CO  31.0  +7.0
C=C(C)C(Cl)C[O-] >> [CH2-]/C(C)=C(/Cl)CO  33.0  +8.0
[O-]CC(Cl)OC(F)(F)F >> ClC1CO1.[O-]C(F)(F)F  14.2  -18.1
[O-]CC(Cl)OC(F)(F)F >> O=CCOC(F)(F)F.[Cl-]  23.1  -40.8
[O-]CC(Cl)OC(F)(F)F >> OC[C-](Cl)OC(F)(F)F  29.4  +7.5
[O-]CC(Cl)OC(F)(F)F >> FC1(F)OCC(Cl)O1.[F-]  33.4  +11.5
[O-]CC(Cl)OC(F)(F)F >> FC(F)(F)OC1CO1.[Cl-]  45.3  -16.9
[O-]CC(Cl)OC(F)(F)F >> O/C=C/OC(F)(F)F.[Cl-]  48.0  -40.5
CC(C)(C)C(Cl)C[O-] >> CC(C)(C)C1CO1.[Cl-]  7.4  -20.3
CC(C)(C)C(Cl)C[O-] >> CC(C)(C)CC=O.[Cl-]  32.6  -44.0
CC(C)(C)C(Cl)C[O-] >> CC(C)(C)[C-](Cl)CO  35.1  +19.4
CC(C)(C)C(Cl)C[O-] >> COCC=C(C)C.[Cl-]  74.2  -15.2
CC(=O)OC(Cl)C[O-] >> CC(=O)OC1CO1.[Cl-]  6.1  -17.4
CC(=O)OC(Cl)C[O-] >> C=C([O-])OC(Cl)CO  8.5  -9.2
CC(=O)OC(Cl)C[O-] >> CC(=O)O[C-](Cl)CO  34.2  +14.9